Isomers by computed energy, kJ/mol (gas phase, no zero-point energy; best shapes found; ±2 kJ/mol)

CC1CCONC1=O  0
CC1=C(O)NOCC1  74
CC1=C([O-])[NH2+]OCC1  159